Calculated reaction path (gas phase, electronic energies; ±0.6 kcal/mol)

CC1(S)COC=C1F → Cc1cocc1F.S (loss of hydrogen sulfide)

Reactant (Å):
C 1.448 1.013 0.410
C 0.095 0.441 0.019
S -0.958 1.865 -0.474
C -0.543 -0.428 1.115
O -1.244 -1.499 0.452
C -0.654 -1.616 -0.780
C 0.135 -0.583 -1.066
F 0.808 -0.381 -2.198
H 1.343 1.722 1.230
H 2.113 0.208 0.721
H 1.899 1.527 -0.436
H -2.051 1.137 -0.734
H -1.248 0.108 1.741
H 0.247 -0.877 1.723
H -0.915 -2.480 -1.365

Transition state (Å), 49 kcal/mol above it:
C 1.637 0.953 0.303
C 0.519 0.008 0.071
S -1.546 2.111 0.181
C -0.378 -0.517 1.096
O -1.115 -1.585 0.487
C -0.797 -1.593 -0.795
C 0.194 -0.681 -1.084
F 0.718 -0.487 -2.284
H 1.371 1.664 1.080
H 2.520 0.391 0.623
H 1.878 1.495 -0.606
H -2.132 1.173 -0.581
H -1.115 0.352 1.269
H 0.052 -0.853 2.035
H -1.327 -2.273 -1.440

Product (Å), at -1 kcal/mol:
C 1.912 0.732 0.502
C 0.769 -0.206 0.312
S -2.335 2.127 -0.311
C -0.100 -0.698 1.234
O -1.020 -1.523 0.668
C -0.747 -1.572 -0.665
C 0.327 -0.789 -0.914
F 0.896 -0.576 -2.098
H 2.029 0.985 1.553
H 2.841 0.286 0.152
H 1.756 1.652 -0.059
H -2.893 1.229 -1.127
H -1.401 1.258 0.094
H -0.183 -0.559 2.296
H -1.375 -2.188 -1.279

Changing bonds at start, saddle and product (Å; atoms numbered as listed): C2–S3 1.84, 2.95, 3.93; C4–H13 1.08, 1.15, 2.61; S3–H13 2.84, 2.11, 1.34


C=C=C(N)/C(F)=C(/C)O → C=C/C(N)=C(/F)C(C)=O ([1,5] hydrogen shift)

Reactant (Å):
C 0.361 2.381 -1.547
C -0.220 1.623 -0.649
C -0.846 0.825 0.199
N -2.139 1.097 0.681
C -0.279 -0.450 0.643
F -0.861 -0.919 1.782
C 0.690 -1.187 0.083
C 1.163 -2.492 0.617
O 1.342 -0.818 -1.048
H 0.184 2.244 -2.609
H 1.035 3.181 -1.264
H -2.383 2.073 0.616
H -2.282 0.743 1.613
H 1.069 -3.253 -0.157
H 0.590 -2.791 1.487
H 2.217 -2.421 0.886
H 1.062 0.068 -1.312

Transition state (Å), 8 kcal/mol above it:
C -0.170 2.200 -1.785
C 0.162 1.432 -0.742
C -0.716 0.710 0.089
N -1.765 1.283 0.706
C -0.381 -0.625 0.420
F -1.236 -1.270 1.261
C 0.860 -1.162 0.179
C 1.309 -2.445 0.791
O 1.734 -0.532 -0.558
H -1.183 2.236 -2.184
H 0.571 2.785 -2.313
H -1.928 2.261 0.565
H -2.219 0.818 1.471
H 1.518 -3.166 0.003
H 0.563 -2.854 1.465
H 2.239 -2.265 1.328
H 1.346 0.500 -0.677

Product (Å), at -29 kcal/mol:
C -0.280 2.486 -1.581
C 0.218 1.462 -0.881
C -0.604 0.614 -0.019
N -1.869 1.056 0.296
C -0.186 -0.594 0.439
F -1.063 -1.238 1.263
C 1.069 -1.304 0.185
C 1.311 -2.593 0.936
O 1.908 -0.879 -0.593
H -1.336 2.723 -1.593
H 0.368 3.095 -2.194
H -1.972 2.054 0.365
H -2.335 0.544 1.025
H 1.499 -3.376 0.205
H 0.491 -2.882 1.582
H 2.219 -2.469 1.525
H 1.262 1.203 -0.939

Changing bonds at start, saddle and product (Å; atoms numbered as listed): O9–H17 0.97, 1.11, 2.21; C2–H17 2.12, 1.51, 1.08